Calculated reaction path (electronic energies, gas phase; ±0.5 kcal/mol)

CCC(S)/C=C\O → CC/C=C/C=O.S (loss of hydrogen sulfide)

17
reactant, positions in Å
C -1.24 -1.36 1.05
C -0.47 -1.43 -0.26
C 0.53 -0.29 -0.47
S 1.87 -0.31 0.79
C -0.15 1.04 -0.59
C 0.46 2.23 -0.71
O 1.79 2.46 -0.69
H -1.77 -0.41 1.15
H -0.57 -1.46 1.91
H -1.97 -2.16 1.11
H -1.17 -1.40 -1.10
H 0.07 -2.38 -0.32
H 1.09 -0.49 -1.39
H 1.21 0.36 1.74
H -1.23 1.05 -0.63
H -0.11 3.14 -0.86
H 2.23 1.67 -0.33

17
transition state, 31.6 kcal/mol above the reactant
C -1.38 -1.37 0.82
C -0.51 -1.40 -0.42
C 0.25 -0.14 -0.68
S 2.18 -0.22 0.93
C -0.29 1.13 -0.52
C 0.56 2.24 -0.63
O 1.83 2.11 -0.65
H -2.15 -0.59 0.76
H -0.77 -1.18 1.70
H -1.88 -2.32 0.96
H -1.13 -1.57 -1.31
H 0.20 -2.22 -0.37
H 1.09 -0.22 -1.36
H 1.53 0.38 1.94
H -1.30 1.28 -0.17
H 0.16 3.25 -0.62
H 2.13 1.09 0.02

17
product, 8.7 kcal/mol relative to the reactant
C -2.10 -1.08 0.39
C -0.78 -1.31 -0.33
C 0.06 -0.09 -0.52
S 3.62 -0.52 0.67
C -0.25 1.15 -0.13
C 0.68 2.28 -0.36
O 1.82 2.16 -0.76
H -2.74 -0.40 -0.16
H -1.94 -0.67 1.39
H -2.63 -2.02 0.50
H -0.96 -1.75 -1.31
H -0.17 -2.04 0.21
H 1.01 -0.23 -1.02
H 2.70 -0.42 1.64
H -1.18 1.38 0.36
H 0.27 3.28 -0.15
H 3.12 0.54 0.01

Bond lengths, start to saddle to product (Å; atoms in order): C3–S4 1.84, 2.51, 3.77; O7–H17 0.97, 1.26, 2.22; S4–H17 2.30, 1.59, 1.34


CC1=CCC1(O)S → C=C/C(C)=C(/O)S (ring opening)

15
reactant, positions in Å
C -0.44 -0.04 2.02
C 0.25 0.06 0.71
C 1.51 0.23 0.28
C 1.16 0.21 -1.19
C -0.30 -0.01 -0.70
O -1.15 1.02 -1.12
S -1.02 -1.65 -1.03
H 0.26 0.09 2.84
H -1.21 0.72 2.10
H -0.92 -1.01 2.13
H 2.46 0.34 0.79
H 1.58 -0.60 -1.78
H 1.27 1.16 -1.71
H -2.04 0.81 -0.82
H -1.20 -1.45 -2.34

15
transition state, 33.5 kcal/mol above the reactant
C -0.33 0.48 2.00
C 0.18 0.07 0.65
C 1.47 -0.03 0.17
C 1.40 0.14 -1.23
C -0.64 -0.17 -0.50
O -1.76 0.61 -0.62
S -0.87 -1.85 -1.07
H 0.48 0.41 2.73
H -0.69 1.50 1.98
H -1.15 -0.16 2.32
H 2.35 -0.29 0.74
H 2.05 -0.39 -1.92
H 0.97 1.06 -1.62
H -2.44 0.11 -1.08
H -0.83 -1.61 -2.39

15
product, -4.9 kcal/mol relative to the reactant
C -0.17 0.99 1.61
C 0.02 0.08 0.43
C 1.42 -0.19 0.06
C 1.94 -0.14 -1.17
C -1.04 -0.44 -0.20
O -2.31 -0.03 0.15
S -0.99 -1.71 -1.42
H 0.51 0.70 2.41
H 0.08 2.02 1.34
H -1.19 0.97 1.97
H 2.08 -0.38 0.90
H 2.99 -0.33 -1.34
H 1.33 0.08 -2.03
H -2.92 -0.72 -0.13
H -1.58 -1.01 -2.39

Bond lengths, start to saddle to product (Å; atoms in order): C4–C5 1.55, 2.19, 3.15